Calculated reaction energies (gas phase, electronic energies; reactants and products apart; closed-shell steps only; from a machine-learned potential, ±0.6 kcal/mol)

reaction, reaction energy (kcal/mol)
NOC(O)(O)C=O -> NO.O=CC(=O)O | 5.4
NOC(O)(O)C=O -> NOC(=O)C=O.O | 5.2
NOC(O)(O)C=O -> N=O.OC=C(O)O | 44.2
BNC(N)OC.C#CPCOC -> BN(/C=C/PCOC)C(N)OC | -31.4
CC/C(O)=C(/C)[C@H]1C[C@@H]1Cl -> C/C=C(O)\C(C)=C/C(C)Cl | -11.2
CC/C(O)=C(/C)[C@H]1C[C@@H]1Cl -> CC/C(O)=C(C)\C=C\CCl | -11.9
CC/C(O)=C(/C)[C@H]1C[C@@H]1Cl -> CC/C(O)=C(/C)C1C=C1.Cl | 43.3
CC/C(O)=C(/C)[C@H]1C[C@@H]1Cl -> CC.CC(=C=O)[C@H]1C[C@@H]1Cl | 18.1
C=C(F)SNOCN -> C=C(F)SN=O.CN | 15.6
C=C(F)SNOCN -> C#CSNOCN.F | 26.9